Lowest calculated barriers found (gas phase, electronic energies; products apart)

CC1(N)CSC1=S
* CC1(C(=S)[S-])C[NH2+]1, barrier 49.6 ± 0.5 kcal/mol, ΔE 26.7 ± 0.5 kcal/mol  ([1,4] shift of a group)
* CC(=S)C1(N)CS1, barrier 51.1 ± 0.5 kcal/mol, ΔE 9.1 ± 0.5 kcal/mol
* C=C(C)N.S=C=S, barrier 56.2 ± 0.5 kcal/mol, ΔE 2.1 ± 0.5 kcal/mol  (retro-[2+2] cycloaddition)
* CC1(CS)NC1=S, barrier 59.4 ± 0.5 kcal/mol, ΔE 25.9 ± 0.5 kcal/mol
* C[C@]12CS[C@@]1(S)N2, barrier 60.7 ± 0.5 kcal/mol, ΔE 27.6 ± 0.5 kcal/mol
* C=C1CSC1=S.N, barrier 73.4 ± 0.5 kcal/mol, ΔE 19.7 ± 0.5 kcal/mol  (loss of ammonia)
* CC(N)(C=S)C=S, barrier 79.9 ± 2.1 kcal/mol, ΔE 19.1 ± 0.5 kcal/mol